Loss of hydrogen sulfide, calculated barrier and reaction energy (gas phase, no zero-point energy; products apart; closed-shell steps only; machine-learned potential)

barrier, reaction energy in kcal/mol
- C[C@@H]1C=C(Cl)[C@H]1S → CC1=CC(Cl)=C1.S: 73.9 ± 2.1, +54.8 ± 0.5
- C/C=C(\CC)CNS → C/C=C(/C=N)CC.S: 72.2 ± 0.6, -0.3 ± 0.6
- C/N=C(\N)C(C)(S)S → C/N=C(\N)C(C)=S.S: 41.5 ± 0.6, +12.0 ± 0.6
- C=C(O)CC(S)PCC → C=C(O)C/C=P/CC.S: 65.4 ± 0.6, +20.6 ± 0.6
- CCC=C=C(C)OC(O)S → CCC=C=C(C)OC=O.S: 36.4 ± 0.7, 0.0 ± 0.7
- C[C@@H](S)O[C@@](C)(N)NCO → C=COC(C)(N)NCO.S: 55.6 ± 0.7, +19.5 ± 0.7
- C/N=C(\N)C(C)(S)S → C=N/C(N)=C(\C)S.S: 60.2 ± 2.1, +23.8 ± 0.6
- CC(O)(CO)C(=O)S → CC1(O)COC1=O.S: 57.0 ± 0.6, +18.8 ± 0.6
- O=C(S)C(F)CO → O=C1OCC1F.S: 57.5 ± 0.5, +19.4 ± 0.5
- CC[C@@H](SS)[C@H]1NO1 → CCC(=S)C1NO1.S: 71.6 ± 0.6, +21.4 ± 0.6
- C#CNCC(O)(S)CC → C#CNCC(=O)CC.S: 46.0 ± 0.6, +8.9 ± 0.6
- CO/N=C(\C)C(C)SS → CO/N=C(\C)C(C)=S.S: 73.5 ± 0.6, +19.0 ± 0.7